Isomers by computed energy, kcal/mol (electronic energies, gas phase; best shapes found; ±0.6 kcal/mol)

CN=C=C(C=O)C(C)=C=O < C=C1C(=O)/C(=N\C)C1C=O < C=N[C]C(C=O)C(C)=C=O
0, 3, 33

CC1=CC[C@]2(C)C[C@]2(C)[SiH2]1 < C/C=C1\C[C@]2(C)C[C@]2(C)[SiH2]1 < C=C([SiH3])C(C)(C)CC#CC < CC#CC[C@]1(C)C[C@]1(C)[SiH3] < CC1=C2C[C@@]2(C)[C@@](C)([SiH3])C1
0, 3, 32, 37, 47

BC1CC=C(N(C)C)O1 < BC1C=C(N(C)C)OC1 ≈ [BH3-]C1C=CC(=[N+](C)C)O1 < B[C@H]1C=C[C@H](N(C)C)O1
0, 2, 2, 8

C[C@]1(N)[C@H](S)S[C@H]2N[C@H]21 < C[C@](N)(C=S)[C@H](N)C=S < C[C@](N)(C=S)[C@@H]1N[C@@H]1S < CC(N)(C=S)[CH-]/[NH+]=C\S < CC1(N)[CH-][SH+]SC2NC21
0, 4, 18, 32, 46

N=C1OCOCCC1S < S/C=C1\NCCOCO1 < C=COCO/C(N)=C/S
0, 6, 19

CC[C@H](C)[Si@H](C)OC ≈ CC[C@H](C)[Si@@H](C)OC < COCCC(C)[SiH2]C
0, 0, 40